[4+2] cycloaddition: 10 computed examples (gas phase, electronic energies; relative to separate molecules; from a machine-learned potential)

(reaction energy, barrier; kcal/mol)
C=C1SC12CO2.CC1=C(C=S)C1>>C[C@]12CC1=CSC[C@@]21S[C@@]12CO2  -56 ± 1  13 ± 1
C=C(F)C#CF.CPC=C=S>>CP/C=C1/CC(F)=C=C(F)S1  -40 ± 1  16 ± 1
C/C=C(/O)N=S.CCC(Cl)=C=O>>CC[C@]1(Cl)SN=C(O)[C@H](C)C1=O  -70 ± 2  17 ± 2
C=C(F)C#CF.CPC=C=S>>CP/C=C1\CC(F)=C=C(F)S1  -40 ± 1  23 ± 1
C#Cc1coc(Cl)n1.N=NC(O)=S>>OC(=S)N1C=C=C2N=C(Cl)OC2N1  -12 ± 1  25 ± 1
C#C/C=C(\N)F.CC1=C(Br)CO1>>C[C@]12C=C=C[C@@](N)(F)[C@@]1(Br)CO2  -23 ± 1  29 ± 1
C=C(N)N=C=O.O=C(F)c1nccs1>>N[C@]1(N=C=O)C[C@]2(C(=O)F)N=C[C@H]1S2  -4 ± 1  31 ± 1
CC1N=CN=N1.CSC1=C(C)NO1>>CS[C@]12ON[C@@]1(C)N1C=NN2[C@H]1C  -5 ± 1  32 ± 1
Cc1cc(=S)n(N)o1.Cc1nccn1C>>CN1[C@H]2C=N[C@]1(C)[C@@H]1C(=S)N(N)O[C@]21C  7 ± 1  32 ± 1
CC#CC(=N)Cl.OC1CC=C1F>>CC1=C=C(Cl)N[C@]2(F)[C@H]1C[C@H]2O  -21 ± 1  34 ± 1